Calculated start, saddle point and product (electronic energies, gas phase; ±1.3 kcal/mol)

NBC(=C=NS)SN → NBN.S=C=C=NS

Reactant (Å):
N 0.31 1.88 1.30
B -0.65 1.25 0.51
C -0.26 0.14 -0.51
C 0.99 -0.22 -0.71
N 2.17 -0.42 -0.95
S 3.06 -1.60 -0.08
S -1.48 -0.68 -1.51
N -2.44 -1.40 -0.30
H 0.07 2.60 1.95
H 1.29 1.67 1.27
H -1.79 1.58 0.62
H 4.21 -1.35 -0.72
H -3.39 -1.08 -0.35
H -2.40 -2.41 -0.37

Transition state (Å), 35.9 kcal/mol above it:
N -0.62 0.42 1.74
B -1.27 0.44 0.50
C 0.08 -0.30 -1.11
C 1.28 0.11 -1.26
N 2.39 0.66 -1.39
S 3.75 -0.21 -0.78
S -1.21 -1.18 -1.56
N -2.15 -0.79 0.14
H -0.13 1.24 2.06
H -0.32 -0.42 2.20
H -1.58 1.45 -0.03
H 4.64 0.71 -1.15
H -3.13 -0.57 0.02
H -2.05 -1.59 0.74

Product (Å), at 1.4 kcal/mol:
N -0.17 0.21 1.22
B -1.52 0.55 0.98
C 0.39 -0.91 -1.91
C 1.40 -0.21 -1.58
N 2.36 0.58 -1.40
S 3.32 0.34 -0.01
S -0.87 -1.79 -2.25
N -2.48 -0.43 0.63
H 0.51 0.90 1.49
H 0.19 -0.72 1.19
H -1.86 1.69 1.07
H 4.13 1.37 -0.27
H -3.44 -0.19 0.46
H -2.28 -1.40 0.53

Bond lengths, start to saddle to product (Å; atoms in order): B2–C3 1.56, 2.23, 3.76; S7–N8 1.70, 1.97, 3.57; B2–N8 3.30, 1.55, 1.41